Loss of acetaldehyde: 10 computed examples (gas phase, electronic energies; products apart; closed-shell steps only; machine-learned potential)

(barrier, reaction energy; kcal/mol)
- C=C[C@](C)(C=O)[C@H](C)O → C=C/C(C)=C/O.CC=O: 35.7 ± 0.4, 18.3 ± 0.4
- C=C[C@](C)(C=O)[C@H](C)O → C/C=C(\C)C=O.CC=O: 40.1 ± 0.4, 8.1 ± 0.4
- C[C@H]1OCN[C@@](O)(Cl)CO1 → CC=O.OC1(Cl)COCN1: 56.7 ± 0.7, 16.7 ± 0.7
- C=C(C(=O)F)C(=S)OCC → CC(=C=S)C(=O)F.CC=O: 57.7 ± 0.7, 15.8 ± 0.7
- CCON(C[SiH3])CCC(O)=S → CC=O.OC(=S)CCNC[SiH3]: 71.7 ± 0.8, -21.2 ± 0.8
- C=C([C@@H](C)F)[C@H](C)O → C=CC(C)F.CC=O: 87.8 ± 0.6, 14.7 ± 0.6
- C=C[C@](C)(C=O)[C@H](C)O → C=CC(C)C=O.CC=O: 88.7 ± 0.4, 16.1 ± 0.4
- C[C@H](O)C[C@@H](F)CO → CC(F)CO.CC=O: 91.9 ± 0.6, 13.6 ± 0.6
- CC(O)C(C)(C)N(N)S → CC(C)N(N)S.CC=O: 97.1 ± 0.6, 13.7 ± 0.6
- C=C(OCC)C(C)CC(C)C → C=CC(C)CC(C)C.CC=O: 103.1 ± 0.5, 12.3 ± 0.4